Calculated reaction energies (electronic energies, gas phase; reactants and products apart; closed-shell steps only; ±3 kJ/mol)

Reactions of O[C@@H]1C[C@H]2O[C@@H]1[C@H](Cl)S2
- O[C@@H]1C=CO[C@@H]1[C@@H](S)Cl: energy change +50 kJ/mol
- O[C@H]1[C@H](O)C=CS[C@H]1Cl: energy change +3 kJ/mol
- Cl[C@@H]1S[C@H]2C=C[C@@H]1O2.O: energy change +79 kJ/mol
- C[C@H]1O[C@@H](C=O)[C@H](Cl)S1: energy change +19 kJ/mol
- O=C1C[C@H]2O[C@@H]1[C@H](Cl)S2.[H][H]: energy change +97 kJ/mol

Reactions of C/C(=C\N)CP.NN1CC=C1F
- C[C@@](C=N)(CP)[C@]1(F)CCN1N: energy change -157 kJ/mol

Reactions of C#CCC1=C(N)C1
- C#CCC(=C)[C]N: energy change +7 kJ/mol
- C=C1CC12CC2=N: energy change -9 kJ/mol
- C#CCC(C)=C=N: energy change -104 kJ/mol
- C#CCC(=C)C=N: energy change -138 kJ/mol

Reactions of C=C1NOC1=S.SC(Cl)CCl
- SC1=C(CC(S)(Cl)CCl)NO1: energy change -43 kJ/mol

Reactions of CC1=CNNS1.COPN
- COPN[C@@H]1NNS[C@H]1C: energy change -69 kJ/mol

Reactions of C=NNC(C=O)(CCl)C(N)N
- C=N[NH2+]/C(=C/[O-])CCl.N=CN: energy change +188 kJ/mol
- C=NN1[C@@H](O)[C@@]1(CCl)C(N)N: energy change +66 kJ/mol
- C=NNC(C=N)(C=O)CCl.N: energy change +82 kJ/mol
- C#N.NC(N)C(N)(C=O)CCl: energy change -49 kJ/mol
- CN1N[C@@H](N)[C@](C=O)(CCl)N1: energy change +70 kJ/mol
- C=N/N=C(/CCl)C(N)N.C=O: energy change +105 kJ/mol